Easiest reactions found, calculated (gas phase, electronic energies; reactants and products apart; closed-shell steps only)

**CNPC(C)(C)C(C)C**
* C.CN/P=C(\C)C(C)C, barrier 378 ± 3 kJ/mol, ΔE = +53 ± 3 kJ/mol  (loss of methane)
* CC(C)C(C)C.CN=P, barrier 381 ± 3 kJ/mol, ΔE = +117 ± 3 kJ/mol
* C=CC.CNPC(C)C, barrier 440 ± 3 kJ/mol, ΔE = +89 ± 3 kJ/mol  (loss of propene)

* * *

**C=NCOCCl.[O-]C12[N+]#S1=C2Br**
* C=[N+](COCCl)C1(Br)SN=C1[O-], barrier -7 ± 9 kJ/mol, ΔE = -100 ± 9 kJ/mol

* * *

**C=NCCC(C)SC**
* C=CC(C)SC.C=N, barrier 297 ± 3 kJ/mol, ΔE = +82 ± 2 kJ/mol
* C=NC/C=C/C.CS, barrier 302 ± 2 kJ/mol, ΔE = +96 ± 2 kJ/mol  (loss of methanethiol)
* C=[NH+][CH-]CC(C)SC, barrier 304 ± 2 kJ/mol, ΔE = +120 ± 2 kJ/mol  ([1,2] hydrogen shift)
* C=CCCN=C.CS, barrier 307 ± 2 kJ/mol, ΔE = +101 ± 2 kJ/mol  (loss of methanethiol)
* C=NC/C=C\C.CS, barrier 317 ± 2 kJ/mol, ΔE = +102 ± 2 kJ/mol  (loss of methanethiol)
* [CH]NCCC(C)SC, barrier 349 ± 2 kJ/mol, ΔE = +149 ± 2 kJ/mol  ([1,2] hydrogen shift)
* CSC1(C)CCNC1, barrier 382 ± 2 kJ/mol, ΔE = -54 ± 2 kJ/mol

* * *

**C[BH-](Br)/C=[N+](/C)CCN**
* CB(Br)CN(C)CCN, barrier 45 ± 3 kJ/mol, ΔE = -25 ± 3 kJ/mol  ([1,2] hydrogen shift)
* C[BH-](Br)/C=[N+](/C)[CH-]C[NH3+], barrier 239 ± 3 kJ/mol, ΔE = +159 ± 3 kJ/mol  ([1,3] hydrogen shift)
* C/N=C/B(C)Br.CCN, barrier 295 ± 3 kJ/mol, ΔE = +33 ± 3 kJ/mol

* * *

**CC(C)(CS)C(=O)O**
* CC1(C)CSC1=O.O, barrier 213 ± 2 kJ/mol, ΔE = +72 ± 2 kJ/mol  (loss of water)
* C=S.CC(C)=C(O)O, barrier 214 ± 2 kJ/mol, ΔE = +227 ± 2 kJ/mol
* CC(C)=CS.O=CO, barrier 325 ± 3 kJ/mol, ΔE = +114 ± 2 kJ/mol  (loss of formic acid)
* CC(C)CS.O=C=O, barrier 331 ± 2 kJ/mol, ΔE = -15 ± 2 kJ/mol  (loss of carbon dioxide)
* C=S.CC(C)C(=O)O, barrier 339 ± 2 kJ/mol, ΔE = +117 ± 2 kJ/mol
* CC(C)(S)CC(=O)O, barrier 376 ± 3 kJ/mol, ΔE = +3 ± 2 kJ/mol

* * *

**CC(C(N)N)C(C)(C)CO**
* CC(C=N)C(C)(C)CO.N, barrier 257 ± 3 kJ/mol, ΔE = +61 ± 3 kJ/mol  (loss of ammonia)
* C/C(=C\N)C(C)(C)CO.N, barrier 314 ± 3 kJ/mol, ΔE = +55 ± 3 kJ/mol  (loss of ammonia)
* CC(C(=N)N)C(C)(C)C.O, barrier 391 ± 3 kJ/mol, ΔE = -18 ± 3 kJ/mol  (loss of water)